Isomers, calculated energies in kJ/mol (electronic energies, gas phase; best shapes found; ±3 kJ/mol)

CN1B[C@@]2(C)CC(=O)[C@@]2(Cl)C1 < C=[N+]1[BH2-]C(C)(CC=O)C(Cl)=C1 < B[C@@]1(C)CC(=O)[C@@]1(Cl)/C=N\C < B=C(C)CC(=O)/C(Cl)=C\NC < B[C@@]1(C)C[C@@]2(O)[C@H](N=C)[C@]21Cl
0, 128, 265, 314, 345

BS/C=N/CF < [BH3-][S+]=C=NCF < [BH3-]/[S+]=C/N=C/F < [BH3-]/[S+]=C(\F)N=C
0, 126, 132, 160

C=C=C1CN(C)[Si](C)(C)C1 < C=C1C[SiH](C)C/C1=C/NC < C=C=C(/C=N/C)C[SiH](C)C < C=NC1C(C)=C1C[SiH](C)C < C=C1/C(=C/[SiH](C)C)C1NC
0, 26, 101, 169, 210

CC(CN)Cc1ccc[nH]1 < C[C@@H]1CC2=CCCN2[C@H]1N < CC(CN)CC1=NCC=C1 < NCC1CC2=CCCN2C1 < CC(CN)CC1=CCC=N1
0, 32, 52, 59, 65